Isomers by computed energy, kJ/mol (electronic energies, gas phase; best shapes found; from a machine-learned potential, ±2 kJ/mol)

isomer,energy
C[C@H]1C[C@H](F)CS1,0
C[C@H]1C[C@@H](F)CS1,4
CC[C@H]1SC[C@@H]1F,61
C/C=C/C(F)CS,77
C[C@H]1[C@H](F)[C@H]1CS,126

isomer,energy
CCSB(S)C(C)CC,0
CC[S+]1[BH-](S)C1(C)CC,96
C=C(CC)[BH-](S)[SH+]CC,177

isomer,energy
CC1(C)OC1(O)NS,0
CC(C)ONC(O)=S,22
CC(C)(ON)C(O)=S,45
CC1(C)ONC1(O)S,106

isomer,energy
CS/C(=C\F)SN,0
CS/C(F)=C\SN,5
CNS/C(S)=C/F,19
C/[S+]=C(/CF)S[NH-],77

isomer,energy
C/C=C\N(C)[SiH2]/C=C\O,0
CNC1=CC[C@H](O)[C@@H]1[SiH3],15
CNC1CCOC=C1[SiH3],43
C=C[C@H](NC)[C@@H]([SiH3])C=O,78

isomer,energy
C=C(Cl)C(=O)O,0
C=C(O)C(=O)Cl,24
CC1(Cl)OC1=O,98